Calculated reactions (gas phase, electronic energies; products apart; closed-shell steps only; machine-learned potential)

CS[C:1](C)([OH:2])[O:3]C=[O:4] → C(=[O:3])[OH:4].CS[C:1](C)=[O:2] (loss of formic acid): broken C1-O3, O2-H5; formed O4-H5; ΔE = -2.3 ± 0.6 kcal/mol, barrier 13.4 ± 0.6 kcal/mol

C[S:1][C:2](C)(O)[O:3][CH:4]=O → C[C:2](O)=[O:3].C[S:1][CH:4]=O (loss of acetic acid): broken S1-C2, O3-C4; formed S1-C4; ΔE = -2.4 ± 0.6 kcal/mol, barrier 38.4 ± 0.6 kcal/mol

C[S:1][C:2](C)(OC=O)[OH:3] → C[C:2](OC=O)=[O:3].C[SH:1] (loss of methanethiol): broken S1-C2, O3-H4; formed S1-H4; ΔE = 8.6 ± 0.6 kcal/mol, barrier 48.9 ± 0.6 kcal/mol

C[N:1]1[C@H:2](Cl)[C@H:3]2OC(=N)[C@@:4]12Br → C/[N:1]=[C:4](\Br)C(=N)O/[CH:3]=[CH:2]/Cl (rearrangement): broken N1-C2, C3-C4; ΔE = -10.0 ± 0.7 kcal/mol, barrier 46.6 ± 2.1 kcal/mol

CN1[C@H](Cl)[C@H:1]2[O:2][C:3](=N)[C@@:4]12Br → CN1C(Cl)[CH:1]=[C:4]1Br.N=[C:3]=[O:2] (retro-[2+2] cycloaddition): broken C1-O2, C3-C4; ΔE = -1.1 ± 0.7 kcal/mol, barrier 58.6 ± 0.7 kcal/mol

Cl[C@@H]1[C@H]2OC(=[NH:3])[C@@:4]2(Br)[N:2]1[CH3:1] → Cl[C@H]([C@H]1OC([NH2:3])=[C:4]1Br)[N:2]=[CH2:1] (rearrangement): broken C1-H5, N2-C4; formed N3-H5; ΔE = 6.9 ± 0.7 kcal/mol, barrier 59.6 ± 0.7 kcal/mol

CN1[C@H](Cl)[C@H]2O[C:1](=[NH:2])[C@:3]21Br → CN1[C@H](Cl)[C@@H](O[C:1]#[N:2])[C@@H:3]1Br (rearrangement): broken C1-C3, N2-H4; formed C3-H4; ΔE = 0.3 ± 0.7 kcal/mol, barrier 83.9 ± 0.7 kcal/mol

BC(C#[CH:2])=[S:1] → BC1=C=[CH:2][S:1]1 (ring closure (ring of 4)): formed S1-C2; ΔE = 39.5 ± 2.1 kcal/mol, barrier 56.6 ± 2.0 kcal/mol